Lowest calculated barriers found (electronic energies, gas phase; relative to separate molecules; ±0.03 eV)

C=C(OC)/C(C)=C\NC

| product | barrier (eV) | reaction energy (eV) | kind |
|---|---|---|---|
| C/N=C/C(C)=C(\C)OC | 1.18 | -0.07 | [1,5] hydrogen shift |
| CC/C(OC)=C(/C)C=N | 2.95 | -0.17 | [1,5] shift of a group |

FC1CC[SiH2]1.NC1C=CSS1

| product | barrier (eV) | reaction energy (eV) | kind |
|---|---|---|---|
| N[C@@H]1SS[C@H]2[C@@H]1[SiH2]CC[C@H]2F | 2.19 | -2.12 |  |

S=C(Cl)C1CS1.SC1OCO1

| product | barrier (eV) | reaction energy (eV) | kind |
|---|---|---|---|
| S[C@@](Cl)(SC1OCO1)[C@H]1CS1 | 1.39 | -0.59 | addition |

CCCC1(N)NO1

| product | barrier (eV) | reaction energy (eV) | kind |
|---|---|---|---|
| CCC/C(N)=[NH+]\[O-] | 1.40 | -0.06 | ring opening |
| CCCC(=[NH2+])O[NH-] | 1.87 | 0.81 | ring opening |
| CCC/C(N)=N\O | 2.28 | -0.72 |  |
| CCCC(=N)NO | 2.63 | -0.46 |  |